Loss of water, calculated (gas phase, no zero-point energy; products apart; closed-shell steps only)

(reaction energy, barrier; eV)
CC(N)(O)/C=C\O → CC(N)=C=CO.O: 1.46 ± 0.02, 2.92 ± 0.02
C[C@H]1N=C1OCC[C@@H](O)S → CC1N=C1OCCC=S.O: 0.60 ± 0.03, 1.84 ± 0.03
C[C@H]1C=NC(=O)[C@H]1C(=O)O → CC1C=NC(=O)C1=C=O.O: 1.33 ± 0.03, 3.25 ± 0.03
CC(C)(C)NC(=O)O → CC1(C)CC(=O)N1.O: 1.28 ± 0.02, 4.29 ± 0.02
CO[C@H](N)[C@@H](O)/C=C/CBr → CO/C(N)=C\C=C\CBr.O: 0.27 ± 0.03, 3.35 ± 0.03
CC(C)P(C)C(C)(O)C=O → C=C(C=O)P(C)C(C)C.O: 0.48 ± 0.03, 3.08 ± 0.03
NNC(=O)O → NN=C=O.O: 1.34 ± 0.02, 2.68 ± 0.02
C=CCN(CO)C(=O)O → C=CCN1COC1=O.O: 1.24 ± 0.03, 3.03 ± 0.03
O=C(O)NBr → O.O=C=NBr: 0.97 ± 0.02, 2.31 ± 0.02
C=C(O)PCC(C)CC → C=C=PCC(C)CC.O: 0.97 ± 0.03, 2.87 ± 0.03
O=C(O)N(O)CF → O.O=C(O)/N=C\F: -0.97 ± 0.02, 3.19 ± 0.02
CC[C@H](N)[C@](C)(O)Cl → CC/C(N)=C(\C)Cl.O: 0.58 ± 0.03, 3.55 ± 0.02
CC(=O)ONC(=O)O → CC(=O)ON=C=O.O: 1.26 ± 0.02, 2.51 ± 0.02
C=NPC(O)/C(F)=C/N → C=N/P=C/C(F)=C/N.O: 0.03 ± 0.03, 2.34 ± 0.03
OC/C=C/CCP → C=C/C=C/CP.O: 0.26 ± 0.02, 3.56 ± 0.02